Calculated start, saddle point and product (gas phase, no zero-point energy; ±3 kJ/mol)

C=C1CC1(C)/C(C)=C(\S)Br → C=CC/C(C)=C(\C)C(=S)Br

Start (Å)
C -0.642 -1.527 2.179
C -0.823 -0.891 1.034
C -1.597 -0.813 -0.207
C -0.453 0.171 0.082
C -0.859 1.601 0.381
C 0.785 0.035 -0.759
C 0.562 -0.089 -2.238
C 1.999 0.091 -0.194
S 2.422 0.321 1.494
Br 3.591 -0.071 -1.213
H 0.140 -1.253 2.873
H -1.274 -2.362 2.444
H -1.429 -1.575 -0.956
H -2.605 -0.418 -0.171
H -1.791 1.623 0.945
H -0.094 2.118 0.961
H -1.002 2.152 -0.550
H 1.443 0.186 -2.810
H 0.292 -1.112 -2.505
H -0.269 0.551 -2.536
H 1.172 0.496 1.938

Saddle point (Å), 156 kJ/mol above the start
C -0.808 -1.482 2.316
C -0.588 -0.823 1.179
C -1.418 -0.659 -0.057
C -0.394 0.406 -0.114
C -0.709 1.743 0.478
C 0.792 0.224 -0.931
C 0.592 -0.271 -2.341
C 2.002 0.295 -0.296
S 2.200 0.397 1.391
Br 3.575 -0.035 -1.333
H -0.094 -1.437 3.126
H -1.682 -2.110 2.437
H -1.305 -1.454 -0.786
H -2.447 -0.354 0.101
H -1.474 1.676 1.248
H 0.186 2.204 0.886
H -1.082 2.367 -0.337
H 1.385 0.100 -2.984
H 0.610 -1.362 -2.396
H -0.361 0.075 -2.741
H 0.589 -0.269 1.346

Product (Å), -87 kJ/mol from the start
C -2.433 -1.064 1.763
C -1.420 -1.223 0.915
C -1.245 -0.441 -0.355
C -0.049 0.480 -0.244
C -0.375 1.818 0.348
C 1.186 0.094 -0.608
C 1.552 -1.240 -1.202
C 2.350 0.983 -0.414
S 3.054 1.364 0.975
Br 3.055 1.624 -2.093
H -2.498 -1.639 2.675
H -3.226 -0.354 1.564
H -1.139 -1.121 -1.199
H -2.138 0.159 -0.534
H -0.802 1.685 1.343
H 0.485 2.476 0.430
H -1.132 2.311 -0.264
H 2.038 -1.110 -2.169
H 2.257 -1.757 -0.548
H 0.684 -1.878 -1.334
H -0.635 -1.935 1.147

Bond lengths, start to saddle to product (Å; atoms in order): C2–C4 1.47, 1.79, 2.47; S9–H21 1.34, 1.74, 4.95; C2–H21 2.59, 1.31, 1.08


ONC(=C=CONP)OO → N=P.O=C/C=C(\NO)OO

Start (Å)
O -0.473 -1.100 3.595
N -0.198 -1.682 2.313
C -0.682 -0.832 1.302
C 0.051 -0.152 0.458
C 0.852 0.543 -0.304
O 1.522 -0.027 -1.365
N 1.887 0.931 -2.359
P 0.640 1.625 -3.301
O -2.050 -0.936 1.287
O -2.598 0.093 0.451
H -1.123 -1.702 3.963
H 0.811 -1.716 2.249
H 1.076 1.592 -0.132
H 2.521 1.600 -1.939
H 0.102 0.414 -3.775
H -0.395 1.822 -2.348
H -2.660 -0.374 -0.393

Saddle point (Å), 69 kJ/mol above the start
O -0.889 -1.253 3.085
N -0.503 -1.667 1.768
C -0.702 -0.612 0.859
C 0.264 0.092 0.314
C 1.564 0.482 0.202
O 2.350 -0.013 -0.697
N 1.951 0.826 -2.322
P 0.332 0.814 -2.605
O -2.048 -0.540 0.606
O -2.335 0.731 -0.020
H -1.655 -1.804 3.264
H 0.488 -1.860 1.828
H 1.898 1.366 0.753
H 2.280 1.742 -2.023
H 0.147 -0.561 -2.852
H -0.261 0.858 -1.257
H -2.956 0.427 -0.692

Product (Å), -243 kJ/mol from the start
O -1.405 -2.199 1.628
N -0.440 -1.478 0.906
C -0.650 -0.134 0.835
C 0.365 0.774 0.734
C 1.729 0.378 0.960
O 2.121 -0.773 1.140
N 1.353 0.607 -3.168
P 0.294 -0.189 -2.311
O -1.971 0.138 0.793
O -2.184 1.548 0.609
H -1.834 -2.742 0.961
H 0.518 -1.703 1.181
H 2.458 1.200 0.975
H 0.879 1.206 -3.846
H 1.185 -0.937 -1.494
H 0.127 1.809 0.565
H -2.623 1.526 -0.252

Bond lengths, start to saddle to product (Å; atoms in order): O6–N7 1.43, 1.87, 4.59; P8–H16 1.42, 1.47, 3.51; C4–H16 3.46, 1.83, 1.07


C[B-](C)(N1ONC1=O)[O+]1C=C1CCl → C[B-](C)([N+]1=C(O)NO1)[O+]1[CH-]/C1=C\Cl ([1,7] hydrogen shift)

Start (Å)
C -0.353 2.004 -0.698
B -0.551 0.916 0.445
C -1.581 1.170 1.625
N 0.749 0.342 0.906
O 0.872 -0.531 2.061
N 2.252 -0.791 1.628
C 1.969 -0.035 0.444
O 2.606 0.169 -0.558
H 0.002 2.940 -0.265
H 0.374 1.714 -1.458
H -1.302 2.215 -1.195
H -2.576 1.392 1.235
H -1.266 2.030 2.219
H -1.668 0.326 2.312
H 2.327 -1.788 1.440
Cl 1.123 -3.011 -2.444
C 0.439 -1.393 -2.203
C -0.415 -1.432 -1.019
C -1.038 -1.776 0.032
O -1.316 -0.371 -0.415
H -0.145 -1.119 -3.078
H 1.257 -0.689 -2.048
H -1.379 -2.318 0.887

Saddle point (Å), 120 kJ/mol above the start
C -0.427 1.842 -0.814
B -0.648 0.758 0.339
C -1.624 1.111 1.536
N 0.722 0.286 0.896
O 1.045 0.072 2.280
N 2.381 -0.340 1.818
C 1.878 -0.204 0.522
O 2.399 -0.487 -0.594
H -0.152 2.799 -0.368
H 0.356 1.588 -1.530
H -1.350 2.000 -1.374
H -2.613 1.362 1.152
H -1.265 1.975 2.098
H -1.740 0.285 2.241
H 2.519 -1.307 2.103
Cl 1.016 -2.625 -2.915
C 0.378 -1.190 -2.131
C -0.476 -1.429 -1.071
C -0.759 -2.148 0.044
O -1.262 -0.538 -0.382
H 0.128 -0.384 -2.806
H 1.535 -0.713 -1.318
H -1.658 -2.744 0.132

Product (Å), +101 kJ/mol from the start
C -0.361 1.793 -0.889
B -0.624 0.782 0.320
C -1.617 1.239 1.470
N 0.758 0.391 0.965
O 0.912 0.007 2.342
N 2.174 -0.634 1.945
C 1.812 -0.304 0.652
O 2.439 -0.579 -0.445
H -0.137 2.787 -0.496
H 0.463 1.521 -1.552
H -1.259 1.884 -1.505
H -2.592 1.484 1.043
H -1.254 2.132 1.981
H -1.772 0.463 2.220
H 2.060 -1.631 2.128
Cl 0.940 -2.413 -3.099
C 0.026 -1.175 -2.298
C -0.418 -1.392 -1.058
C -0.341 -2.100 0.160
O -1.172 -0.584 -0.233
H -0.252 -0.321 -2.891
H 1.790 -0.619 -1.182
H -1.199 -2.767 0.276

Bond lengths, start to saddle to product (Å; atoms in order): C17–H22 1.09, 1.49, 2.16; O8–H22 2.19, 1.15, 0.98